Easiest computed reactions found for CN(C)c1ccc[nH]1, by partner (gas phase, electronic energies; relative to separate molecules; products apart, ions in contact; from a machine-learned potential)

barrier and reaction energy in kcal/mol
ozone → CN(C)C1(OOO)C=CC=N1   -5 ± 2   -31 ± 2
hydrogen bromide → C[N+](C)=C1CC=CN1.[Br-]   0 ± 1   -10 ± 1
formonitrile oxide → CN(C)C1=NC(/C=N\O)C=C1   11 ± 1   -30 ± 1
formic acid → CN(C)C1=CCC=N1.O=CO   27 ± 1   10 ± 1
acetic acid → CC(=O)OC1CC=C(N(C)C)N1   30 ± 1   0 ± 1
phosphine → CN(C)C1(P)C=CCN1   34 ± 1   6 ± 1
silane → CN(C)[C@@H]1C=C[C@@H]([SiH3])N1   37 ± 1   0 ± 1
methyl vinyl ether → CO[C@@H](C)[C@@H]1C=NC(N(C)C)=C1   37 ± 1   -13 ± 1
ethanol → CCOC1(N(C)C)CC=CN1   38 ± 1   2 ± 1
methanethiol → CSC1CC=C(N(C)C)N1   42 ± 1   -3 ± 1